[4+2] cycloaddition, calculated (gas phase, electronic energies; relative to separate molecules; from a machine-learned potential, ±0.9 kcal/mol)

barrier, reaction energy in kcal/mol
C=C1OC=C1Br.N=C1SOC1O>>O[C@@H]1OS[C@@]12NCC1=C(Br)[C@@H]2O1  36.9  +6.1
C=COCNO.SC=C=C=CS>>ONCO[C@@H]1C[C@@H](S)C#C[C@H]1S  33.0  -9.7
CC=C=C=C=O.Cn1ccc(=O)o1>>C[C@@H]1C#CC(=O)[C@H]2[C@@H]1C(=O)ON2C  27.5  -2.6
C1=C2NOC2=CC1.C=CN=C=CC>>C=CN1/C(=C\C)[C@@H]2C[C@H]1C1=C2ON1  15.8  -31.4
C=C1OC=C1Br.N=C1SOC1O>>O[C@@H]1OS[C@@]12CC1=C(Br)[C@H](N2)O1  25.2  -0.7
C=Nc1conc1C.Cl/C=C\C1CC1>>CC1=NO[C@@H]2C1=NC[C@@H](C1CC1)[C@H]2Cl  21.1  -29.3
CC(=S)/N=C/Cl.NC1C=C(Cl)C1>>CC1=N[C@@H](Cl)[C@@H]2[C@@H](N)C[C@]2(Cl)S1  14.6  -45.0
C=C(F)C12[CH-][S+]1O2.S=C1SC12CS2>>F[C-]1CSC2(SC23CS3)C2[S+]3OC123  16.1  -33.0
C=C1OC=C1Br.N=C1SOC1O>>O[C@@H]1OS[C@]12NCC1=C(Br)[C@H]2O1  37.4  +7.3
C#C/C(Cl)=C/C.C/C(=C\S)CN>>C[C@@H]1C(Cl)=C=C[C@@H](S)[C@]1(C)CN  33.2  -13.6